Ring closure (ring of 5), calculated barrier and reaction energy (gas phase, no zero-point energy; ±0.6 kcal/mol)

barrier, reaction energy in kcal/mol
[N-]=[N+]=CC(=O)CN → NCc1cnno1: 10.5, +6.4
[N-]=[N+]=CC(=O)CC(F)(F)F → FC(F)(F)Cc1cnno1: 11.0, +6.3
[N-]=[N+]=CC(=O)COC(F)(F)F → FC(F)(F)OCc1cnno1: 11.2, +7.8
CCCC(=O)C=[N+]=[N-] → CCCc1cnno1: 9.9, +4.5
[N-]=[N+]=CC(=O)Cc1ccccc1 → c1ccc(Cc2cnno2)cc1: 11.1, +5.2
CC#CCC(=O)C=[N+]=[N-] → CC#CCc1cnno1: 10.6, +6.6
[N-]=[N+]=CC(=O)Cc1ccco1 → c1coc(Cc2cnno2)c1: 10.7, +6.1
[N-]=[N+]=CC(=O)CCC(=O)O → O=C(O)CCc1cnno1: 11.0, +6.6
CP(C)CC(=O)C=[N+]=[N-] → CP(C)Cc1cnno1: 10.7, +5.5
[N-]=[N+]=CC(=O)CC=O → O=CCc1cnno1: 11.8, +5.8
[N-]=[N+]=CC(=O)CCl → ClCc1cnno1: 11.0, +7.5
C#CCC(=O)C=[N+]=[N-] → C#CCc1cnno1: 10.7, +6.9